Calculated reaction path (gas phase, no zero-point energy; machine-learned potential, ±0.7 kcal/mol)

CO/C(Br)=C(\Cl)CC(N)=O → CO[C@]1(Br)NC(=O)C[C@H]1Cl

Reactant (Å):
C -2.33 -0.73 2.05
O -1.09 -1.04 1.41
C -0.78 -0.26 0.37
Br -1.93 -0.39 -1.14
C 0.33 0.50 0.31
Cl 1.35 0.55 1.70
C 0.81 1.27 -0.87
C 1.87 0.59 -1.74
N 2.01 -0.75 -1.58
O 2.50 1.23 -2.55
H -2.40 -1.41 2.89
H -3.17 -0.88 1.37
H -2.32 0.30 2.41
H 1.25 2.21 -0.54
H -0.02 1.52 -1.53
H 1.50 -1.25 -0.88
H 2.70 -1.22 -2.13

Transition state (Å), 69.4 kcal/mol above it:
C -2.20 -1.40 1.47
O -0.94 -0.68 1.47
C -0.57 0.05 0.49
Br -1.69 0.29 -0.96
C 0.76 0.63 0.53
Cl 1.13 1.26 2.15
C 1.14 1.48 -0.65
C 1.39 0.51 -1.82
N 1.56 -0.74 -1.39
O 1.38 0.97 -2.97
H -2.19 -1.94 2.41
H -2.22 -2.09 0.63
H -3.01 -0.69 1.42
H 2.08 1.99 -0.42
H 0.40 2.23 -0.92
H 1.39 -0.30 0.27
H 1.85 -1.33 -2.17

Product (Å), at -17.6 kcal/mol:
C -1.38 -2.02 0.79
O -0.56 -0.93 1.19
C -0.34 0.04 0.25
Br -2.06 1.03 -0.11
C 0.75 1.00 0.75
Cl 0.25 2.15 1.97
C 1.30 1.61 -0.53
C 1.06 0.52 -1.56
N 0.21 -0.40 -0.99
O 1.50 0.46 -2.68
H -1.48 -2.65 1.66
H -0.89 -2.59 -0.01
H -2.35 -1.67 0.46
H 2.35 1.88 -0.47
H 0.72 2.48 -0.81
H 1.49 0.35 1.22
H -0.30 -1.02 -1.60

Bond lengths, start to saddle to product (Å; atoms in order): N9–H16 1.00, 1.73, 2.66; C3–N9 3.43, 2.95, 1.42; C5–H16 2.42, 1.15, 1.09